[4+2] cycloaddition, calculated barrier and reaction energy (gas phase, no zero-point energy; relative to separate molecules; from a machine-learned potential, ±0.8 kcal/mol)

barrier, reaction energy in kcal/mol
C=CC(=S)C=C.CC(C)=NCBr | C=CC1=CCN(CBr)C(C)(C)S1 | 9.2 | -34.7
C/N=N/C1=CC1.C=NCC(=N)F | C=NC[C@@]1(F)N[C@H]2CC2=NN1C | 17.3 | -34.8
C=CCC(Cl)Cl.FC1=CN=CC1 | F[C@@]12C=N[C@@H](C[C@@H]1CC(Cl)Cl)C2 | 17.9 | -36.1
C/C=C/C=C=S.C=C(N)PF | C[C@@H]1C=CC(=S)C[C@]1(N)PF | 20.3 | -46.4
C=C1C(=N)C1S.O=C=C=CO | O=C=C1CC2=C(N[C@@H]1O)[C@@H]2S | 22.7 | -31.3
C=CONC=O.O=CC=C=CCl | O=CNOC1COC=C/C1=C\Cl | 24.4 | -47.8
C=C(Br)C#CS.C=CCNCl | SC1=C=C(Br)CC(CNCl)C1 | 25.1 | -25.4
C=C1C(=N)C1S.O=C=C=CO | O=C1NC2=C(C/C1=C\O)C2S | 27.6 | -53.0
C=Nc1onnc1F.O=C(F)N1CN1 | C=N[C@@]12ON(N=C1F)[C@](F)(N1CN1)O2 | 38.3 | +24.0
C#C/C(Br)=C\O.CC(N)(N)C=O | CC(N)(N)[C@@H]1OC=C=C(Br)[C@H]1O | 41.6 | +2.1
CCc1ccon1.Cn1cnnc1 | CCC1=NO[C@@H]2[C@H]1[C@@H]1N=N[C@H]2N1C | 42.9 | +18.5
C=Nc1onnc1F.O=C(F)N1CN1 | F[C@@]12N=NOC1=NC[C@](F)(N1CN1)O2 | 43.8 | -8.7